Calculated barriers for different R in [R]c1cc(OC(F)(F)F)[nH]n1 ([1,5] hydrogen shift) (gas phase, no zero-point energy; closed-shell steps only; lowest routes found; from a machine-learned potential, ±0.9 kcal/mol)

R = bromo: FC(F)(F)Oc1cc(Br)n[nH]1 → FC(F)(F)OC1C=C(Br)N=N1

barrier, kcal/mol
CC#Cc1cc(OC(F)(F)F)[nH]n1 → CC#CC1=CC(OC(F)(F)F)N=N1: 57.9
FC(F)(F)Oc1cc(Br)n[nH]1 → FC(F)(F)OC1C=C(Br)N=N1: 57.5
FC(F)(F)Oc1cc(-c2ccncc2)n[nH]1 → FC(F)(F)OC1C=C(c2ccncc2)N=N1: 58.4
CC(C)c1cc(OC(F)(F)F)[nH]n1 → CC(C)C1=CC(OC(F)(F)F)N=N1: 57.8
Fc1cc(OC(F)(F)F)[nH]n1 → FC1=CC(OC(F)(F)F)N=N1: 56.5
FC(F)(F)Oc1ccn[nH]1 → FC(F)(F)OC1C=CN=N1: 58.7
FC(F)(F)Oc1cc(OC(F)(F)F)[nH]n1 → FC(F)(F)OC1=CC(OC(F)(F)F)N=N1: 57.5